Easiest reactions found, calculated (electronic energies, gas phase; relative to separate molecules; from a machine-learned potential)

reactant: C#[N+][O-].Nc1ccc(C2=CC(=O)OC2=O)cc1
product: Nc1ccc([C@@]23ON=C[C@@H]2C(=O)OC3=O)cc1
barrier: 0.48 ± 0.05 eV
reaction energy: -1.46 ± 0.05 eV

reactant: C#[N+][O-].Nc1ccc(C2=CC(=O)OC2=O)cc1
product: Nc1ccc(-c2cc([O-])oc2OC=[N+]=O)cc1
barrier: 1.62 ± 0.10 eV
reaction energy: 1.46 ± 0.11 eV

---

reactant: C#[N+][O-].O=C1C=C(c2ccncc2)C(=O)O1
product: O=C1C=C([C@@]23C=CN=C[C@@H]2ON=C3)C(=O)O1
barrier: 1.07 ± 0.05 eV
reaction energy: -0.31 ± 0.05 eV

reactant: C#[N+][O-].O=C1C=C(c2ccncc2)C(=O)O1
product: O=C1/C=C(/c2ccncc2)C(=O)O/N=C\O1
barrier: 1.66 ± 0.05 eV
reaction energy: -0.40 ± 0.05 eV

---

reactant: C#[N+][O-].O=C1C=C(c2ccco2)C(=O)O1
product: O=C1OC(=O)[C@@]2(c3ccco3)ON=C[C@@H]12
barrier: 0.46 ± 0.05 eV
reaction energy: -1.42 ± 0.05 eV

reactant: C#[N+][O-].O=C1C=C(c2ccco2)C(=O)O1
product: O=[N+]=COc1oc([O-])cc1-c1ccco1
barrier: 1.76 ± 0.10 eV
reaction energy: 1.55 ± 0.10 eV